Ring closure (ring of 4), calculated (electronic energies, gas phase; closed-shell steps only; ±0.6 kcal/mol)

barrier in kcal/mol
- C=C/C(C)=C\C(Cl)=C=O → C=CC1(C)C=C(Cl)C1=O: 29
- C=C=C/C(=C/SC)CC → C=C1C=C(CC)C1SC: 30
- FC1=C=CN=C(F)O1 → FC1=C2C=NC2(F)O1: 52
- C=C(/N=N/SCN)NC → CNC1=NN(SCN)C1: 38
- CO/C=[NH+]/C(C)=O → COC1[NH+]=C(C)O1: 24
- C=C(C)/C(=C/OCC)OCN → CCOC1CC(C)=C1OCN: 42
- C=C(F)C=N → FC1=CNC1: 56
- O=NC=C(S)S → SC1(S)C=NO1: 31
- C=C(C)/C(C)=C\P → CC1=C(C)C(P)C1: 44
- C=C(C=S)CN → NCC1=CSC1: 33
- C=C/N=C(\C)C#CC → CC#CC1(C)CC=N1: 41
- C=C1CC(Cl)C(=O)C=N1 → O=C1[C@@H]2CC(=N2)C[C@@H]1Cl: 60